Loss of hydrogen fluoride: 9 computed examples (gas phase, no zero-point energy; products apart; closed-shell steps only; ±2 kJ/mol)

(reaction energy, barrier; kJ/mol)
- CO[C@H]1NOCC[C@@H]1F → COC1C=CCON1.F: 69, 278
- CC1=CCOC1(C)F → C=C1OCC=C1C.F: 70, 192
- C=C1CCCN1F → C=C1CCC=N1.F: -161, 166
- C[C@H](F)[C@]1(N)CC=N1 → C=CC1(N)CC=N1.F: 70, 256
- C[C@H](COC#CO)S[C@@H](N)F → CC(COC#CO)SC=N.F: 49, 192
- CCC(F)(CC)NP → C/C=C(\CC)NP.F: 70, 180
- CC(C)C(Cl)/C(Cl)=C\CF → C=C=C(Cl)C(Cl)C(C)C.F: 98, 312
- FC1CC2(CC2)N1 → C1=CC2(CC2)N1.F: 101, 210
- CC(C)(O)CCC(N)(F)CS → CC(C)(O)CC/C(N)=C/S.F: 70, 300